Calculated barriers (gas phase, no zero-point energy; closed-shell steps only; from a machine-learned potential)

NN(CCl)SC=S
1. N=NCCl.S=CS; activation energy 117 ± 2 kJ/mol
2. NCN(Cl)SC=S; activation energy 252 ± 2 kJ/mol
COCSC1O[SiH2]CCP1Cl
1. COCSC1O[SiH2]CC=P1.Cl; activation energy 272 ± 3 kJ/mol
2. COCSC(=O)P(Cl)CC[SiH3]; activation energy 305 ± 3 kJ/mol
3. COCSP(Cl)C1CC[SiH2]O1; activation energy 317 ± 3 kJ/mol
4. COCS[C@H]1O[Si@@H](Cl)CCP1; activation energy 340 ± 3 kJ/mol
5. C=O.CSC1O[SiH2]CCP1Cl; activation energy 346 ± 3 kJ/mol
6. C.O=CSC1O[SiH2]CCP1Cl; activation energy 383 ± 9 kJ/mol
CC/N=C(/O)ON
1. CCNC(=O)ON; activation energy 128 ± 2 kJ/mol
2. CC/N=C(/O)[NH2+][O-]; activation energy 194 ± 2 kJ/mol
3. C=C.N=C(O)ON; activation energy 319 ± 2 kJ/mol